Calculated relative energies of isomers, kcal/mol (gas phase, electronic energies; best shapes found; ±0.6 kcal/mol)

isomer,energy
CC/C(C)=C/OC[SiH3],0.0
C=C(CC)COC[SiH3],3.5
CCC(C)[C]OC[SiH3],43.1

isomer,energy
CCC(=C=O)P=O,0.0
O=C=C1CCP1O,12.1
O=CC1=CCP1O,13.8
O=C=CCCP=O,16.1
O=PCCC#CO,46.0
OP1CCC#CO1,51.1

isomer,energy
BC1(N(C)C)C[SiH2]CSC1=O,0.0
C[NH+](C)[C@]12[BH2-][C@H]1[SiH2]CSC2=O,4.1
BC(C=O)(C[SiH2]C=S)N(C)C,30.6

isomer,energy
O=C(O)c1cnc[nH]1,0.0
O=C(O)C1=NCN=C1,23.0
O=C(O)C1C=NC=N1,24.2